Easiest reactions found, calculated (electronic energies, gas phase; products apart; closed-shell steps only)

Reactions of N/N=C1\CC1(N)CO[SiH3]
1. C=C([N-]N)C(=[NH2+])CO[SiH3]; barrier 77 ± 3 kJ/mol; ΔE = 34 ± 9 kJ/mol  (ring opening)
2. NN1[SiH2]OC[C@]2(N)C[C@@H]12; barrier 225 ± 3 kJ/mol; ΔE = -36 ± 3 kJ/mol
3. N[N-]C1=CC1([NH3+])CO[SiH3]; barrier 250 ± 3 kJ/mol; ΔE = 198 ± 3 kJ/mol  ([1,3] hydrogen shift)
4. NN1[SiH2]OC[C@]2(N)C[C@H]12; barrier 264 ± 3 kJ/mol; ΔE = -160 ± 3 kJ/mol

Reactions of C=C=C1OC2=CN1C2
1. C=C=c1ncc(=C)o1; barrier 21 ± 9 kJ/mol; ΔE = -545 ± 9 kJ/mol  (ring opening)
2. C=C=C1O[C]C2CN12; barrier 26 ± 9 kJ/mol; ΔE = -265 ± 9 kJ/mol  ([1,2] shift of a group)

Reactions of C=C(F)OC(C)C(=O)CN[SiH3]
1. C/C=C(/CN[SiH3])OCC(=O)F; barrier 161 ± 3 kJ/mol; ΔE = -20 ± 3 kJ/mol  ([3,3] sigmatropic shift)
2. C=CC(=O)CN[SiH3].CC(=O)F; barrier 163 ± 3 kJ/mol; ΔE = -36 ± 3 kJ/mol
3. C/C=C([O-])/C=[NH+]/[SiH3].CC(=O)F; barrier 194 ± 3 kJ/mol; ΔE = 27 ± 3 kJ/mol
4. C=C(F)O[C@H](C)[C@@H]1CN[SiH2]O1; barrier 221 ± 3 kJ/mol; ΔE = -134 ± 3 kJ/mol

Reactions of C[C@H]1C[C@@]1(Cl)O[C@H](C)O
1. CC=O.C[C@H]1C[C@]1(O)Cl; barrier 199 ± 3 kJ/mol; ΔE = 57 ± 3 kJ/mol  (loss of acetaldehyde)
2. C=C(C)[C@@H](Cl)O[C@H](C)O; barrier 292 ± 3 kJ/mol; ΔE = -39 ± 3 kJ/mol
3. C=CO[C@]1(Cl)C[C@@H]1C.O; barrier 295 ± 3 kJ/mol; ΔE = 88 ± 3 kJ/mol  (loss of water)
4. C.C[C@H]1C[C@@]1(Cl)OC=O; barrier 371 ± 3 kJ/mol; ΔE = 15 ± 3 kJ/mol  (loss of methane)

Reactions of C=C=C(OC)C(N)CCC
1. CC#COC.CCCC=N; barrier 228 ± 3 kJ/mol; ΔE = 119 ± 3 kJ/mol
2. CC#COC.CC/C=C\N; barrier 252 ± 3 kJ/mol; ΔE = 126 ± 3 kJ/mol
3. CCCC1NC(C)=C1OC; barrier 305 ± 3 kJ/mol; ΔE = -16 ± 3 kJ/mol
4. C=C=COC.CCCC=N; barrier 362 ± 3 kJ/mol; ΔE = 95 ± 3 kJ/mol
5. C=C=C(C=N)OC.CCC; barrier 438 ± 3 kJ/mol; ΔE = 80 ± 3 kJ/mol

Reactions of CO/C(=C/Cl)CC(C)=O
1. C=C(CCl)OC.C=C=O; barrier 259 ± 3 kJ/mol; ΔE = 112 ± 3 kJ/mol  (loss of ketene)
2. COC(/C=C(\C)O)=C/Cl; barrier 265 ± 3 kJ/mol; ΔE = 38 ± 3 kJ/mol  ([1,3] hydrogen shift)
3. COC1=COC(C)(Cl)C1; barrier 286 ± 3 kJ/mol; ΔE = 6 ± 3 kJ/mol
4. C=C(O)C/C(=C\Cl)OC; barrier 292 ± 3 kJ/mol; ΔE = 49 ± 3 kJ/mol  ([1,3] hydrogen shift)
5. COC(/C=C(/C)O)=C/Cl; barrier 296 ± 3 kJ/mol; ΔE = 13 ± 3 kJ/mol  ([1,3] hydrogen shift)
6. C[OH+]/C(=[C-]/Cl)CC(C)=O; barrier 321 ± 3 kJ/mol; ΔE = 319 ± 3 kJ/mol  ([1,3] hydrogen shift)

Reactions of CCC(=O)CC(O)=C(C)C
1. C=C(O)C(C)C.CC=C=O; barrier 269 ± 2 kJ/mol; ΔE = 132 ± 2 kJ/mol
2. CCC(=O)CC(=O)C(C)C; barrier 270 ± 2 kJ/mol; ΔE = -36 ± 2 kJ/mol  ([1,3] hydrogen shift)
3. C=C(C)C(=C)O.CCC=O; barrier 275 ± 2 kJ/mol; ΔE = 119 ± 2 kJ/mol
4. CCC(=O)C=C=C(C)C.O; barrier 308 ± 2 kJ/mol; ΔE = 106 ± 2 kJ/mol  (loss of water)

Reactions of C[C@]1(ON)CC[C@]1(O)N=S
1. CC1(ON)CCC(O)=[N+]1[S-]; barrier 23 ± 9 kJ/mol; ΔE = -210 ± 9 kJ/mol  ([1,2] shift of a group)